Easiest reactions found, calculated (gas phase, no zero-point energy; relative to separate molecules; products apart, ions in contact; closed-shell steps only)

From C=C(C)C(=O)C(C)NC

| product | barrier (kcal/mol) | reaction energy (kcal/mol) |
|---|---|---|
| C/[NH+]=C(\C)C([O-])=C(C)C | 56.9 ± 0.6 | 16.6 ± 0.6 |
| C=CC(=O)C(=C)C.CN | 65.3 ± 0.6 | 21.0 ± 0.6 |
| C=[NH+]C(C)C([O-])=C(C)C | 65.9 ± 2.1 | 43.1 ± 0.6 |
| CC1C(=O)C(C)(C)N1C | 69.8 ± 0.6 | 3.8 ± 0.6 |
| CNC1CC(C)(C)C1=O | 70.9 ± 2.1 | 3.9 ± 0.6 |
| CNC(C)C(O)=C1CC1 | 72.1 ± 2.1 | 29.6 ± 0.6 |


From CCC(=N)[C@@H](C)O[C@@H](C)N

| product | barrier (kcal/mol) | reaction energy (kcal/mol) |
|---|---|---|
| CC[C@]1(N)N[C@H](C)O[C@@H]1C | 46.9 ± 0.7 | -9.5 ± 0.7 |
| CC/C(N)=C(/C)OC(C)N | 69.9 ± 0.7 | 2.7 ± 0.7 |
| CCC#N.CCOC(C)N | 101.2 ± 0.7 | 6.6 ± 0.7 |
| CC.C[C@H](C#N)O[C@@H](C)N | 102.7 ± 0.7 | 8.1 ± 0.7 |


From C/N=c1/ccoo1

| product | barrier (kcal/mol) | reaction energy (kcal/mol) |
|---|---|---|
| CN1C(=O)C1C=O | 16.5 ± 2.1 | -32.5 ± 0.5 |


From CCN(N)C(N)SC(=O)C#N

| product | barrier (kcal/mol) | reaction energy (kcal/mol) |
|---|---|---|
| CCN(N)[C@@H]1N[C@](O)(C#N)S1 | 50.4 ± 0.8 | 10.8 ± 0.8 |
| CC[N-]N.N#CC(=O)SC=[NH2+] | 61.1 ± 2.2 | 56.2 ± 2.2 |


From CC(C)C(C)(C)C(C)(O)C=N

| product | barrier (kcal/mol) | reaction energy (kcal/mol) |
|---|---|---|
| CC(=O)C=N.CC(C)C(C)C | 89.2 ± 0.8 | 9.4 ± 0.8 |
| C[C@@H](O)C(C)(C)[C@@H](C)CC=N | 99.8 ± 0.8 | -0.9 ± 0.8 |


From C=c1ocn/c1=C\Cl.CC1C=N1

| product | barrier (kcal/mol) | reaction energy (kcal/mol) |
|---|---|---|
| C[C@@H]1[C@H]2[C@@H](Cl)c3ncoc3CN21 | 9.8 ± 0.8 | -55.6 ± 0.8 |
| C[C@@H]1[C@@H]2[C@@H](Cl)c3ncoc3CN21 | 16.5 ± 0.8 | -51.5 ± 0.8 |
| CC1=CN1CC1OC=N/C1=C\Cl | 40.2 ± 0.8 | 10.3 ± 0.9 |


From C[Si@@H]1CC[C@@H](F)O1

| product | barrier (kcal/mol) | reaction energy (kcal/mol) |
|---|---|---|
| C[SiH]1CC=CO1.F | 56.0 ± 0.5 | 19.2 ± 0.5 |
| C=[SiH]CCC(O)F | 76.2 ± 0.5 | 69.5 ± 0.5 |
| C[SiH2]CCC(=O)F | 78.5 ± 0.5 | 26.9 ± 0.5 |
| C[SiH](O)C/C=C/F | 87.1 ± 0.5 | 15.1 ± 0.5 |
| C[SiH](O)C/C=C\F | 89.2 ± 0.5 | 13.3 ± 0.5 |
| C/[SiH]=C/CC(O)F | 90.5 ± 0.5 | 65.0 ± 0.5 |


From CN(C)C#N

| product | barrier (kcal/mol) | reaction energy (kcal/mol) |
|---|---|---|
| C#N.C=NC | 89.2 ± 2.0 | 19.4 ± 0.4 |
| [CH2-][NH+](C)C#N | 91.1 ± 0.4 | 78.2 ± 0.3 |
| CN1CC1=N | 107.0 ± 0.4 | 28.1 ± 0.4 |